Computed reactions, easiest found (gas phase, no zero-point energy; products apart; closed-shell steps only; ±0.7 kcal/mol)

# C=C(N)C(CC)/C(C)=C/N
- C=C=N.CC/C=C(/C)CN: activation energy 67.4 kcal/mol, ΔE = +36.3 kcal/mol
- CCC1=C(N)C[C@H](N)[C@@H]1C: activation energy 81.8 kcal/mol, ΔE = -13.0 kcal/mol
- C=C=N.CCC/C(C)=C/N: activation energy 105.4 kcal/mol, ΔE = +31.3 kcal/mol